Calculated relative energies of isomers, kcal/mol (electronic energies, gas phase; best shapes found; machine-learned potential, ±0.6 kcal/mol)

C/C=C1/CNC(=O)CO1 < C/C=C1\CNC(=O)CO1 < C=C1NCC(=O)C(C)O1 < C=C1OCC(=N)OC1C < C=CC(=C)OCC(=N)O < C=C(OCC#N)C(C)O < C=C(OCC=N)C(C)=O < C=C(OC)C(C)OC#N < C=C=C(C)OC(=N)CO
0, 1, 10, 16, 19, 22, 25, 33, 42

---

N#CC(O)(/C=C/CO)C(N)=O < N#C[C@](O)(C[C@@H]1CO1)C(N)=O < N#C[C@](O)(C[C@@H]1CO1)C(=N)O < N#C[C@@]1(C[C@@H]2CO2)O[C@]1(N)O
0, 9, 25, 37

---

C=CCC(C)(O)C#N < C[C@H]1C[C@@](C)(C#N)O1 < C=CCN=C=C(C)O
0, 6, 38

---

Cc1ccc(C(C)(O)C#N)cc1 < C[C@](O)(C#N)C1=C[C@H]2C[C@H]2C=C1 < C[C@@H]1C=C[C@]2(C=C1)C[C@]2(O)C#N
0, 37, 42

---

N#CC(O)(CO)c1ccccc1 < N#C[C@]1(O)CO[C@H]2C=CC=C[C@@H]21 < N#C[C@]1(CO)O[C@@]12C=CC=CC2
0, 34, 44

---

COC/C=C\C(C)=O < CO/C=C/C=C(/C)O < COCC=C=C(C)O
0, 3, 25